[R]C[Si](C)(C)Cl with formic acid: calculated barriers against R (electronic energies, gas phase; relative to separate molecules; closed-shell steps only; lowest routes found; from a machine-learned potential, ±0.03 eV)

R = tert-butyl: CC(C)(C)C[Si](C)(C)Cl.O=CO → CC(C)(C)CC(O)O[Si](C)(C)Cl

barrier, eV
CC(=O)OC[Si](C)(C)Cl.O=CO → CC(=O)OCC(O)O[Si](C)(C)Cl: 2.49
CC(=O)C[Si](C)(C)Cl.O=CO → CC(=O)CC(O)O[Si](C)(C)Cl: 2.62
C#CC[Si](C)(C)Cl.O=CO → C#CCC(O)O[Si](C)(C)Cl: 2.63
CP(C)C[Si](C)(C)Cl.O=CO → CP(C)CC(O)O[Si](C)(C)Cl: 2.64
CC(C)(C)C[Si](C)(C)Cl.O=CO → CC(C)(C)CC(O)O[Si](C)(C)Cl: 2.71